Computed activation energies (gas phase, electronic energies; closed-shell steps only; machine-learned potential)

From CSC1(C)CCC1
* C=C.C=C(C)SC, Ea = 3.05 ± 0.09 eV  (retro-[2+2] cycloaddition)
* C=C1CCC1.CS, Ea = 3.07 ± 0.02 eV  (loss of methanethiol)
* C=S.CC1CCC1, Ea = 3.29 ± 0.09 eV
* CS[C@@H]1CC[C@@H]1C, Ea = 4.09 ± 0.02 eV